Computed reactions and their energies (gas phase, electronic energies; relative to separate molecules; ±0.3 kcal/mol)

C1CC(C2CS2)C1.F

| product | reaction energy (kcal/mol) | kind |
|---|---|---|
| FCC(S)C1CCC1 | -7.9 |  |

* * *

BrC1CS1.F

| product | reaction energy (kcal/mol) | kind |
|---|---|---|
| FCC(S)Br | -10.2 |  |
| FC(Br)CS | -13.2 |  |